Calculated reaction energies (gas phase, electronic energies; reactants and products apart; machine-learned potential, ±0.6 kcal/mol)

reactant: F.O=C=CCB(O)O
product: O=C(F)CCB(O)O
reaction energy: -31 kcal/mol

reactant: F.O=C=CCB(O)O
product: CC=C=O.OB(O)F
reaction energy: -31 kcal/mol

reactant: F.O=C=CCB(O)O
product: O=CC(F)CB(O)O
reaction energy: -12 kcal/mol

reactant: CC(=C=O)C(N)=O.F
product: C/C(C(=O)F)=C(\N)O
reaction energy: -23 kcal/mol

reactant: CC(=C=O)C(N)=O.F
product: CC(=C=O)C(N)(O)F
reaction energy: 7 kcal/mol

reactant: F.O=C=CCO
product: O=C(F)CCO
reaction energy: -33 kcal/mol

reactant: F.O=C=CCO
product: OC/C=C(/O)F
reaction energy: -7 kcal/mol

reactant: F.O=C=CCO
product: OC/C=C(\O)F
reaction energy: -10 kcal/mol

reactant: F.O=C=CCO
product: OCCF.[C-]#[O+]
reaction energy: -12 kcal/mol

reactant: F.O=C=CCC(F)(F)F
product: O=C(F)CCC(F)(F)F
reaction energy: -33 kcal/mol

reactant: F.O=C=CCC(F)(F)F
product: O/C(F)=C\CC(F)(F)F
reaction energy: -9 kcal/mol

reactant: F.O=C=CCC(F)(F)F
product: FCCC(F)(F)F.[C-]#[O+]
reaction energy: -11 kcal/mol

reactant: F.O=C=CCC(F)(F)F
product: O=CC(F)CC(F)(F)F
reaction energy: -9 kcal/mol